Ring opening, calculated barrier (gas phase, electronic energies; machine-learned potential, ±0.7 kcal/mol)

barrier in kcal/mol
- CC1=C(C(Br)=C=O)C(P)C1 → C=C(C)/C(=C/P)C(Br)=C=O: 33.0
- O=NC1CC2=C1C2 → C=C1C/C1=C\N=O: 17.4
- CN1C=C(OCS)C1C#CF → C/N=C/C(=C\C#CF)OCS: 28.8
- CN1C=C(OCS)C1C#CF → C/N=C\C(=C/C#CF)OCS: 42.5